Easiest reactions found, calculated (electronic energies, gas phase; reactants and products apart; closed-shell steps only; from a machine-learned potential)

Reactant: CCC(C)CPO
Product: CCC(C)C.O=P
Barrier: 71.5 ± 0.5 kcal/mol
Reaction energy: 25.0 ± 0.5 kcal/mol

Reactant: CCC(C)CPO
Product: C=CC.CCPO
Barrier: 74.0 ± 0.5 kcal/mol
Reaction energy: 23.3 ± 0.5 kcal/mol

* * *

Reactant: CC(C)(CS)SO
Product: C=C(C)CS.OS
Barrier: 56.8 ± 0.5 kcal/mol
Reaction energy: 28.3 ± 0.5 kcal/mol

Reactant: CC(C)(CS)SO
Product: CC(C)=CS.OS
Barrier: 57.3 ± 0.5 kcal/mol
Reaction energy: 26.3 ± 0.5 kcal/mol

Reactant: CC(C)(CS)SO
Product: CC(C)(CS)[SH]=O
Barrier: 58.0 ± 0.5 kcal/mol
Reaction energy: 12.3 ± 0.5 kcal/mol

Reactant: CC(C)(CS)SO
Product: C=S.CC(C)SO
Barrier: 76.8 ± 0.5 kcal/mol
Reaction energy: 29.6 ± 0.5 kcal/mol

* * *

Reactant: CB1COC(O)(F)S1
Product: C[B-]1(F)COC(O)=[S+]1
Barrier: 23.4 ± 0.6 kcal/mol
Reaction energy: -21.6 ± 0.6 kcal/mol

Reactant: CB1COC(O)(F)S1
Product: CB(O)COC(F)=S
Barrier: 28.5 ± 0.6 kcal/mol
Reaction energy: -7.5 ± 0.6 kcal/mol

Reactant: CB1COC(O)(F)S1
Product: CB1COC(=O)S1.F
Barrier: 30.1 ± 0.6 kcal/mol
Reaction energy: -5.6 ± 0.6 kcal/mol

Reactant: CB1COC(O)(F)S1
Product: CB(S)COC(=O)F
Barrier: 36.5 ± 0.6 kcal/mol
Reaction energy: -7.2 ± 0.6 kcal/mol

Reactant: CB1COC(O)(F)S1
Product: CB(CO)SC(=O)F
Barrier: 43.0 ± 0.6 kcal/mol
Reaction energy: 6.3 ± 0.6 kcal/mol

* * *

Reactant: CC1ON=C1Br.NC(O)=C=C=O
Product: C[C@H]1ON[C@]1(Br)C(=C=O)C(N)=O
Barrier: 3.9 ± 0.8 kcal/mol
Reaction energy: -37.7 ± 0.8 kcal/mol

Reactant: CC1ON=C1Br.NC(O)=C=C=O
Product: C[C@H]1ON[C@@]1(Br)C(=C=O)C(N)=O
Barrier: 4.4 ± 0.8 kcal/mol
Reaction energy: -35.0 ± 0.8 kcal/mol

Reactant: CC1ON=C1Br.NC(O)=C=C=O
Product: C[C@H]1ON[C@@]1(Br)C(=C=O)C(=N)O
Barrier: 13.2 ± 0.8 kcal/mol
Reaction energy: -21.5 ± 0.8 kcal/mol

Reactant: CC1ON=C1Br.NC(O)=C=C=O
Product: CC1ON=C1Br.NC(=O)C=C=O
Barrier: 23.2 ± 0.9 kcal/mol
Reaction energy: -20.7 ± 0.8 kcal/mol

Reactant: CC1ON=C1Br.NC(O)=C=C=O
Product: C[C@H]1ON[C@]1(Br)NC(O)=C=C=O
Barrier: 55.1 ± 0.9 kcal/mol
Reaction energy: -8.4 ± 0.8 kcal/mol

* * *

Reactant: CCC1NC=C(O)CC1=O
Product: CC[C@H]1N2C=C(O)C[C@]12O
Barrier: 65.0 ± 0.7 kcal/mol
Reaction energy: 22.5 ± 0.7 kcal/mol

Reactant: CCC1NC=C(O)CC1=O
Product: CC/C=N/C=C(/O)CC=O
Barrier: 81.6 ± 2.1 kcal/mol
Reaction energy: 12.4 ± 0.7 kcal/mol

Reactant: CCC1NC=C(O)CC1=O
Product: CCC(NC=C=O)C(C)=O
Barrier: 96.0 ± 0.7 kcal/mol
Reaction energy: 18.0 ± 0.7 kcal/mol

* * *

Reactant: COCN(C)C#CS
Product: COC[N+](C)=C=C[S-]
Barrier: 39.9 ± 0.6 kcal/mol
Reaction energy: 3.6 ± 0.6 kcal/mol

Reactant: COCN(C)C#CS
Product: CN1[C]C(S)COC1
Barrier: 60.1 ± 0.6 kcal/mol
Reaction energy: -5.1 ± 0.6 kcal/mol

Reactant: COCN(C)C#CS
Product: C=NC.COC#CS
Barrier: 71.4 ± 0.6 kcal/mol
Reaction energy: 26.7 ± 0.6 kcal/mol

Reactant: COCN(C)C#CS
Product: C=O.CN=C=C(C)S
Barrier: 81.4 ± 0.6 kcal/mol
Reaction energy: -5.7 ± 0.6 kcal/mol

* * *

Reactant: OCCC(S)=C=C=NO
Product: C=C(S)C=C=NO.C=O
Barrier: 38.9 ± 0.6 kcal/mol
Reaction energy: 10.9 ± 0.6 kcal/mol

Reactant: OCCC(S)=C=C=NO
Product: OCCC(=S)C=C=NO
Barrier: 41.4 ± 0.6 kcal/mol
Reaction energy: -15.8 ± 0.6 kcal/mol

Reactant: OCCC(S)=C=C=NO
Product: ON=C=CC1(S)CCO1
Barrier: 61.1 ± 0.6 kcal/mol
Reaction energy: 1.1 ± 0.6 kcal/mol

Reactant: OCCC(S)=C=C=NO
Product: O=NC=C=C(S)CCO
Barrier: 62.8 ± 0.7 kcal/mol
Reaction energy: 4.3 ± 0.6 kcal/mol

Reactant: OCCC(S)=C=C=NO
Product: O/N=C1/C=C(S)CCO1
Barrier: 64.2 ± 0.6 kcal/mol
Reaction energy: -45.9 ± 0.6 kcal/mol

Reactant: OCCC(S)=C=C=NO
Product: C=CC(S)=C=C=NO.O
Barrier: 66.1 ± 0.6 kcal/mol
Reaction energy: 9.6 ± 0.6 kcal/mol

* * *

Reactant: C#CC1=NON1.OC(O)=S
Product: C#CC1(SC(=O)O)NON1
Barrier: 11.8 ± 0.7 kcal/mol
Reaction energy: -5.5 ± 0.7 kcal/mol

Reactant: C#CC1=NON1.OC(O)=S
Product: C=C(SC(=O)O)C1=NON1
Barrier: 47.1 ± 0.7 kcal/mol
Reaction energy: -44.6 ± 0.7 kcal/mol